Calculated reaction path (gas phase, no zero-point energy; machine-learned potential, ±0.6 kcal/mol)

S=CSCC(S)Cl → S[C@@H]1SC[C@@H](Cl)S1

Reactant (Å):
S 2.4 -1.7 2.5
C 1.7 -0.7 1.4
S 0.3 0.3 1.7
C -0.0 1.0 0.1
C -1.1 0.3 -0.7
S -0.4 -1.3 -1.3
Cl -1.6 1.3 -2.0
H 2.0 -0.7 0.4
H 0.9 1.1 -0.4
H -0.4 2.0 0.3
H -2.0 0.1 -0.1
H -1.5 -1.7 -1.9

Transition state (Å), 32.0 kcal/mol above it:
S 1.3 -2.4 1.5
C 1.2 -0.8 0.7
S 0.3 0.5 1.6
C -0.2 1.4 0.1
C -1.0 0.3 -0.7
S 0.1 -1.2 -0.7
Cl -1.3 0.9 -2.4
H 2.2 -0.4 0.3
H 0.6 1.8 -0.5
H -0.9 2.2 0.4
H -1.9 0.0 -0.3
H -0.3 -2.1 0.3

Product (Å), at -11.9 kcal/mol:
S 1.3 -2.4 1.4
C 1.1 -0.8 0.5
S 0.3 0.4 1.5
C -0.2 1.4 0.0
C -0.9 0.4 -0.9
S 0.1 -1.1 -1.0
Cl -1.1 1.2 -2.5
H 2.1 -0.5 0.2
H 0.6 1.8 -0.4
H -0.9 2.2 0.4
H -1.9 0.2 -0.6
H 0.0 -2.6 1.6

Changing bonds at start, saddle and product (Å; atoms numbered as listed): S6–H12 1.34, 1.44, 3.05; S1–H12 5.83, 2.06, 1.34; C2–S6 3.40, 1.85, 1.83


C[C@H]1C[C@H](C)N(C)[C@@H](N=O)N1 → C=N[C@@H](C)C[C@H](C)N/C=N/O

Reactant (Å):
C -2.0 -2.4 -0.4
C -0.9 -1.4 -0.5
C -1.4 0.1 -0.4
C -0.3 1.0 0.1
C -0.5 2.4 -0.5
N 1.0 0.4 -0.2
C 2.1 1.3 -0.1
C 1.2 -0.8 0.5
N 1.6 -0.5 2.0
O 2.8 -0.6 2.2
N 0.1 -1.7 0.6
H -2.8 -2.2 -1.2
H -2.5 -2.3 0.6
H -1.7 -3.4 -0.5
H -0.3 -1.5 -1.4
H -1.7 0.4 -1.4
H -2.3 0.1 0.2
H -0.4 1.1 1.2
H -0.3 2.4 -1.5
H -1.5 2.7 -0.3
H 0.2 3.1 0.0
H 2.1 2.1 -0.9
H 3.0 0.7 -0.3
H 2.3 1.8 0.8
H 2.1 -1.3 0.1
H -0.4 -1.5 1.5

Transition state (Å), 31.1 kcal/mol above it:
C -2.0 -2.4 -0.4
C -0.9 -1.4 -0.5
C -1.3 0.1 -0.5
C -0.4 1.0 0.2
C -0.5 2.4 -0.3
N 1.0 0.5 -0.0
C 2.1 1.2 -0.3
C 1.2 -0.9 0.6
N 1.6 -0.4 1.9
O 2.8 0.1 1.8
N 0.0 -1.6 0.7
H -2.7 -2.2 -1.3
H -2.6 -2.2 0.5
H -1.7 -3.4 -0.5
H -0.3 -1.6 -1.4
H -1.4 0.4 -1.6
H -2.3 0.2 -0.1
H -0.6 0.9 1.3
H -0.3 2.6 -1.3
H -1.6 2.7 -0.1
H 0.1 3.1 0.3
H 2.0 2.3 -0.5
H 2.9 0.7 -0.9
H 2.8 0.9 1.0
H 2.0 -1.4 0.1
H -0.4 -1.5 1.6

Product (Å), at -11.6 kcal/mol:
C -1.7 -2.4 -0.5
C -0.7 -1.3 -0.3
C -1.2 0.1 -0.6
C -0.3 1.2 -0.5
C -0.9 2.5 -0.8
N 0.9 1.0 -1.4
C 2.0 1.2 -0.9
C 1.1 -1.0 1.4
N 1.4 -0.4 2.5
O 2.8 -0.3 2.5
N -0.2 -1.4 1.1
H -2.1 -2.4 -1.5
H -2.6 -2.2 0.2
H -1.3 -3.4 -0.3
H 0.2 -1.5 -0.9
H -1.6 0.1 -1.6
H -2.1 0.3 0.0
H 0.1 1.3 0.6
H -1.3 2.5 -1.9
H -1.8 2.7 -0.2
H -0.2 3.4 -0.7
H 2.2 1.4 0.1
H 2.9 1.0 -1.6
H 2.9 0.1 3.4
H 1.9 -1.3 0.7
H -0.9 -1.1 1.8

Bond lengths, start to saddle to product (Å; atoms in order): N6–C8 1.45, 1.51, 3.46; C7–H24 1.10, 1.53, 4.52; O10–H24 2.85, 1.10, 0.96


CCC(C=O)(OC)PC → CC/C(C=O)=P/C.CO (loss of methanol)

Reactant (Å):
C -0.0 -2.4 -0.9
C 0.8 -1.2 -0.6
C 0.0 0.0 0.1
C -0.6 -0.4 1.3
O -0.6 0.2 2.4
O 0.8 1.1 0.2
C 2.0 0.9 1.0
P -1.4 0.6 -1.0
C -1.9 2.1 -0.2
H -0.3 -3.0 0.0
H -1.0 -2.2 -1.4
H 0.5 -3.1 -1.5
H 1.1 -0.7 -1.6
H 1.6 -1.4 -0.0
H -1.3 -1.4 1.3
H 1.8 0.4 2.0
H 2.4 1.9 1.2
H 2.8 0.4 0.5
H -0.6 1.1 -2.0
H -1.0 2.7 0.1
H -2.6 2.7 -0.8
H -2.4 1.9 0.7

Transition state (Å), 51.9 kcal/mol above it:
C -0.0 -2.6 -1.1
C 0.8 -1.3 -1.0
C 0.1 -0.2 -0.2
C -0.3 -0.5 1.2
O -0.2 0.1 2.2
O 1.1 1.0 -0.2
C 1.8 1.7 0.9
P -1.3 0.7 -1.1
C -2.2 1.5 0.3
H -0.1 -3.1 -0.2
H -1.0 -2.3 -1.5
H 0.5 -3.2 -1.8
H 1.0 -0.9 -2.0
H 1.8 -1.5 -0.5
H -0.8 -1.5 1.2
H 1.0 2.2 1.5
H 2.5 2.3 0.5
H 2.2 0.9 1.5
H 0.4 1.6 -0.8
H -1.5 2.0 1.0
H -2.8 2.3 -0.2
H -2.8 0.9 0.8

Product (Å), at +5.5 kcal/mol:
C -0.4 -2.7 -1.2
C 0.2 -1.3 -1.3
C -0.6 -0.3 -0.5
C -0.3 -0.5 1.0
O -0.8 0.2 1.8
O 2.2 0.8 0.3
C 2.4 1.6 1.5
P -1.6 0.8 -1.3
C -2.4 1.8 0.1
H -0.4 -3.1 -0.2
H -1.4 -2.7 -1.6
H 0.2 -3.4 -1.8
H 0.2 -1.0 -2.4
H 1.2 -1.3 -1.0
H 0.4 -1.3 1.2
H 1.4 1.7 2.1
H 2.8 2.6 1.3
H 3.1 1.0 2.1
H 1.6 1.3 -0.2
H -1.7 2.4 0.6
H -3.1 2.4 -0.4
H -2.9 1.1 0.8

Bond lengths, start to saddle to product (Å; atoms in order): C3–O6 1.41, 1.59, 3.10; P8–H19 1.41, 1.90, 3.36; O6–H19 2.64, 1.12, 0.96